Isomers, calculated energies in kcal/mol (electronic energies, gas phase; best shapes found; ±0.5 kcal/mol)

isomer,energy
N#CCC1CCCC1,0.0
N=C1C[C@H]2CC[C@@H]1C2,4.1
[C-]#[N+]C1CCCCC1,15.4
[C]1C[C@H]2CCC[C@H]2N1,35.8
N=C1CC12CCCC2,38.8

---

isomer,energy
CC1NCPC1=O,0.0
CC1NCP=C1O,5.0
C[C@H]1NCP2O[C@H]12,6.0
CC1=C(O)PCN1,7.0
CC1[NH2+]CP=C1[O-],20.4
C=CNCPC=O,23.3
C[C@H]1N2CP[C@]12O,35.6

---

isomer,energy
C[C@H](S)[C@H](C)OC(O)=C=N,0.0
C[C@@H]1ON[C][C@@H](O)S[C@H]1C,31.6
C[C@@H]1ON[C][C@H](O)S[C@H]1C,32.3
C[C@H](S)[C@H](C)O[NH+]=C=C[O-],41.5
C[C@H](S)[C@H](C)ONC#CO,51.2

---

isomer,energy
CC(=O)/C=C/Cl,0.0
C/C(C=O)=C\Cl,1.0
CC1=CC(Cl)O1,24.6
C[C@]12O[C@H]1[C@H]2Cl,58.1

---

isomer,energy
CC(=N)/C(Cl)=C/F,0.0
CC1=C(Cl)C(F)N1,14.0
CC1(F)NC=C1Cl,14.7
C/C(Cl)=C1\NC1F,26.3
C[C@H]1N2[C@H](F)[C@]12Cl,34.1

---

isomer,energy
CC(=S)[C@H](O)[C@@](C)(N)NN,0.0
C=C(S)[C@H](O)[C@@](C)(N)NN,9.2
CC(=S)[C@H](O)[C@@](C)([NH3+])[N-]N,44.7